Computed reactant, transition state and product (gas phase, no zero-point energy; ±0.5 kcal/mol)

COC(=O)C(=O)C(=O)C(C)=O → C=C1OC(O)(OC)C(=O)C1=O

Start (Å)
O 2.55 -0.31 -1.01
C 1.35 -0.19 -0.94
C 0.45 -1.32 -0.41
O 0.47 -2.42 -0.87
C 0.59 1.04 -1.44
C 1.37 2.29 -1.66
O -0.59 0.90 -1.64
C -0.37 -0.89 0.80
O -0.09 0.13 1.38
O -1.33 -1.73 1.11
C -2.11 -1.36 2.26
H 2.25 2.07 -2.27
H 1.74 2.65 -0.70
H 0.74 3.04 -2.13
H -2.56 -0.38 2.10
H -2.86 -2.12 2.36
H -1.47 -1.32 3.14

Saddle point (Å), 51 kcal/mol above the start
O 2.43 -0.82 -2.14
C 1.48 -0.50 -1.49
C 0.74 -1.45 -0.51
O 0.86 -2.64 -0.45
C 0.62 0.75 -1.48
C 1.11 1.95 -0.99
O -0.58 0.35 -1.50
C -0.14 -0.68 0.48
O 0.25 0.38 1.06
O -1.20 -1.29 0.86
C -2.06 -0.60 1.80
H 2.18 2.13 -1.05
H 0.77 1.06 0.34
H 0.44 2.79 -0.89
H -2.37 0.34 1.37
H -2.90 -1.26 1.95
H -1.52 -0.43 2.73

Product (Å), 17 kcal/mol from the start
O 2.26 -0.83 -2.00
C 1.56 -0.46 -1.09
C 1.26 -1.23 0.20
O 1.83 -2.18 0.64
C 0.82 0.81 -0.95
C 0.78 1.80 -1.83
O 0.23 0.87 0.30
C 0.08 -0.46 0.83
O 0.06 -0.37 2.20
O -1.04 -1.08 0.37
C -2.27 -0.46 0.77
H 1.32 1.68 -2.76
H 0.75 0.25 2.47
H 0.23 2.71 -1.64
H -2.27 0.59 0.51
H -3.05 -0.98 0.22
H -2.42 -0.58 1.84

Changing bonds at start, saddle and product (Å; atoms numbered as listed): C6–H13 1.09, 1.64, 4.58; O7–C8 3.03, 2.28, 1.44; O9–H13 3.74, 1.12, 0.96